Isomers by computed energy, kcal/mol (gas phase, no zero-point energy; best shapes found; ±0.6 kcal/mol)

isomer,energy
CC(=O)C#CCCCl,0
O=CCC#CCCCl,6
OCC=C=C=CCCl,25
ClCCC#CC1CO1,29

isomer,energy
CC(=O)CC#CCC(=O)O,0
O=C(O)CC#C/C=C/CO,16
Oc1ccc(CC2CO2)o1,18
O=C(O)CC#CCC1CO1,29

isomer,energy
C/C=C(/C)C(=O)C(F)Br,0
CC1=C(C(F)Br)OCC1,0
CC1(C(=O)C(F)Br)CC1,5
CC1=C(C(F)Br)[OH+]C[CH-]1,69

isomer,energy
CS/C=C1\NC1=O,0
CS/C=C1N=C\1O,9
C/[S+]=C/C([NH-])=C=O,12